Loss of hydrogen chloride, calculated barrier and reaction energy (gas phase, no zero-point energy; products apart; closed-shell steps only; ±3 kJ/mol)

barrier, reaction energy in kJ/mol
CNC1(Cl)OCC=C1F → C/N=C1\OCC=C1F.Cl: 39, 25
O=C(Cc1ccc(F)cc1)NCCl → C=NC(=O)Cc1ccc(F)cc1.Cl: 160, 116
CC(/C=C/P)=C(\N)Cl → CC(=C=N)/C=C/P.Cl: 176, 97
CC(=O)OCC(=O)NCCl → C=NC(=O)COC(C)=O.Cl: 186, 114
SC1=NCC(=C=CCl)O1 → C#Cc1cnc(S)o1.Cl: 188, 8
CCC(Cl)(CN)CCN → CC/C(=C/CN)CN.Cl: 197, 94
C[C@]1([SiH3])CCC[C@H]1Cl → CC1([SiH3])C=CCC1.Cl: 206, 70
CCC(Cl)(CN)CCN → CC/C(=C\N)CCN.Cl: 213, 76
CC(C)OCCCl → C=C(C)OCC.Cl: 321, 49
O=c1cc(Cl)[nH]c(=O)[nH]1 → Cl.O=C1C=C=NC(=O)N1: 330, 300